Calculated reactions, lowest barriers found (electronic energies, gas phase; relative to separate molecules)

reaction, barrier, reaction energy (kJ/mol)
C#CCNC.CCC(S)SC>>CC[C@H](SC)S[C@H]1CCNC1  228 ± 9  -218 ± 3
C#CCNC.CCC(S)SC>>CCC(SC)SC/C=C/NC  237 ± 9  -175 ± 3